Ring closure (ring of 5): 4 computed examples (gas phase, no zero-point energy; closed-shell steps only)

(barrier, reaction energy; kcal/mol)
- CSC=C=N/C(N)=N\N → CS/C=C1\[N-]C(N)=N[NH2+]1: 6.2 ± 0.6, -10.2 ± 0.6
- C=CN(C)C#CF → C[N+]1=CCC(F)=[C-]1: 25.5 ± 0.5, -11.2 ± 0.5
- CC/C=C/C(=O)CN → CCC1C=C([O-])C[NH2+]1: 37.0 ± 0.6, 28.3 ± 0.6
- C#C/C=C\C(=C)OC(=C)C → C#C/C=C\[C-]1CCC(C)=[O+]1: 59.6 ± 2.1, 20.0 ± 2.0